Calculated reactions, lowest barriers found (electronic energies, gas phase; products apart; machine-learned potential)

**COC(=O)C1CC(=O)N1**
→ C=C([O-])/[NH+]=C/C(=O)OC: barrier 50.3 ± 2.1 kcal/mol   ΔE = 34.0 ± 0.6 kcal/mol
→ C=CC(=O)OC.N=C=O: barrier 53.2 ± 0.6 kcal/mol   ΔE = 8.5 ± 0.6 kcal/mol
→ CO[C@@]1(O)[C@H]2CC(=O)N21: barrier 58.9 ± 0.6 kcal/mol   ΔE = 45.2 ± 0.6 kcal/mol
→ C=C=O.COC(=O)C=N: barrier 64.7 ± 0.6 kcal/mol   ΔE = 34.7 ± 0.6 kcal/mol
→ COC(=O)C1CC(O)=N1: barrier 65.0 ± 0.6 kcal/mol   ΔE = 15.8 ± 0.6 kcal/mol
→ CO/C(O)=C1/CC(=O)N1: barrier 76.1 ± 0.6 kcal/mol   ΔE = 30.4 ± 0.7 kcal/mol
→ COC(=O)C(N)C=C=O: barrier 82.5 ± 0.6 kcal/mol   ΔE = 15.5 ± 0.6 kcal/mol
→ COC(=O)C1C=C(O)N1: barrier 87.0 ± 0.6 kcal/mol   ΔE = 30.1 ± 0.6 kcal/mol
→ COC(=O)C(C)N=C=O: barrier 95.7 ± 0.7 kcal/mol   ΔE = -9.4 ± 0.6 kcal/mol
**C=C[C@@]12C[C@]1(C)OCC2=O**
→ C=C1C/C(=C\C)C(=O)CO1: barrier 35.1 ± 0.4 kcal/mol   ΔE = -9.0 ± 0.4 kcal/mol
→ CC12CCC=C1C(=O)CO2: barrier 51.3 ± 2.0 kcal/mol   ΔE = -18.2 ± 0.4 kcal/mol
→ CC12CC=C(C1)C(=O)CO2: barrier 54.6 ± 0.4 kcal/mol   ΔE = 10.8 ± 0.4 kcal/mol
→ C=CC1CC(=C)OCC1=O: barrier 62.5 ± 0.4 kcal/mol   ΔE = -4.4 ± 0.4 kcal/mol
→ C=CC1(C(=O)CO)CC1=C: barrier 77.2 ± 0.4 kcal/mol   ΔE = 20.7 ± 0.4 kcal/mol